Loss of propene, calculated (gas phase, electronic energies; products apart; closed-shell steps only)

(barrier, reaction energy; kcal/mol)
- C=C(O)OCCC → C=CC.CC(=O)O: 40.5 ± 0.3, -10.6 ± 0.3
- C/C=C(/CCN)OCCC → C=CC.CCC(=O)CCN: 47.1 ± 0.7, 1.4 ± 0.7
- C=C(CO)NC(C)C → C=CC.CC(=N)CO: 57.3 ± 0.6, 14.3 ± 0.6
- C=C[C@](C)(CCC)[C@@H](C)[SiH3] → C/C=C(\C)C(C)[SiH3].C=CC: 57.9 ± 0.7, 18.4 ± 0.7
- C=C(N)C(C)C(C)C → C/C=C(\C)N.C=CC: 58.5 ± 0.6, 23.4 ± 0.6
- CC(C)C1C=CC1 → C1=CCC1.C=CC: 61.2 ± 0.3, 26.6 ± 0.3
- CC(C)C1C=C(B(O)O)C1 → C=CC.OB(O)C1C=CC1: 62.3 ± 0.7, 28.1 ± 0.7
- CC(C)B(O)OCO → C=CC.OBOCO: 65.8 ± 0.6, 31.1 ± 0.6
- CC(C)S[C@]1(F)CC[C@H](C)O1 → C=CC.C[C@H]1CC[C@@](F)(S)O1: 70.1 ± 0.8, 25.1 ± 0.8
- C=C[SiH2]C(C)OCCC → C=CC.C=C[SiH2]C(C)O: 70.9 ± 0.6, 16.1 ± 0.6
- CCSN(/C(C)=C\F)C(C)C → C=CC.CCSN/C(C)=C\F: 73.8 ± 0.8, 17.4 ± 0.8
- C=C(CO)NC(C)C → C=C(N)CO.C=CC: 78.7 ± 0.6, 19.9 ± 0.6